Easiest reactions found, calculated (gas phase, electronic energies; machine-learned potential, ±0.5 kcal/mol)

{
 "reactant": "N#Cc1ccn[nH]1",
 "reactions_kcal_mol": [
  {
   "product": "N#Cc1cc[nH]n1",
   "reaction_energy": -0.9,
   "barrier": 51.6,
   "type": "[1,5] hydrogen shift"
  },
  {
   "product": "N#CC1C=CN=N1",
   "reaction_energy": 32.9,
   "barrier": 59.2,
   "type": "[1,5] hydrogen shift"
  },
  {
   "product": "N=C=C1C=CN=N1",
   "reaction_energy": 42.0,
   "barrier": 83.9,
   "type": "hydrogen shift"
  },
  {
   "product": "N#CC(=N)C=C=N",
   "reaction_energy": 26.4,
   "barrier": 92.1
  }
 ]
}